Calculated start, saddle point and product (gas phase, no zero-point energy; from a machine-learned potential, ±3 kJ/mol)

C[C@@H](N)[C@@]1(N)CC=CON1 → C[C@@H](N)[C@]12CC[C@H](N1)ON2

Start (Å)
C 0.4 -0.9 -2.2
C -0.6 -0.8 -1.1
N -1.1 -2.2 -0.8
C -0.1 -0.1 0.2
N 1.0 -1.0 0.8
C 0.5 1.2 -0.2
C 0.6 2.1 1.1
C -0.0 1.7 2.2
O -0.8 0.6 2.3
N -1.2 -0.0 1.1
H 0.7 0.1 -2.6
H -0.1 -1.4 -3.1
H 1.3 -1.4 -1.9
H -1.5 -0.2 -1.4
H -0.4 -2.8 -0.7
H -1.7 -2.2 0.0
H 0.5 -1.8 1.2
H 1.5 -0.5 1.5
H 1.5 1.1 -0.6
H -0.1 1.7 -0.9
H 1.2 3.0 1.1
H 0.0 2.2 3.2
H -1.8 0.7 0.7

Saddle point (Å), 314 kJ/mol above the start
C 0.8 -1.2 -1.9
C -0.5 -1.0 -1.1
N -1.0 -2.3 -0.6
C -0.4 0.1 0.0
N 0.6 -0.3 1.1
C 0.1 1.5 -0.3
C 0.9 1.9 0.9
C 0.2 0.9 1.9
O -1.2 0.8 2.0
N -1.6 0.2 0.8
H 1.2 -0.2 -2.3
H 0.7 -1.9 -2.6
H 1.6 -1.5 -1.2
H -1.2 -0.5 -1.8
H -0.2 -2.8 -0.3
H -1.7 -2.1 0.1
H 0.4 -1.2 1.5
H 1.5 0.3 0.8
H 0.7 1.6 -1.2
H -0.8 2.1 -0.5
H 1.0 2.9 1.2
H 0.6 0.9 2.9
H -2.2 0.8 0.3

Product (Å), -21 kJ/mol from the start
C 0.6 -1.3 -1.9
C -0.6 -1.0 -1.1
N -1.2 -2.2 -0.5
C -0.3 0.0 0.0
N 0.7 -0.4 1.0
C 0.4 1.3 -0.4
C 0.8 1.9 1.0
C 0.4 0.7 1.9
O -1.0 0.8 2.1
N -1.5 0.3 0.8
H 0.9 -0.5 -2.5
H 0.3 -2.1 -2.6
H 1.4 -1.7 -1.3
H -1.4 -0.6 -1.7
H -0.4 -2.8 -0.1
H -1.9 -2.0 0.2
H 0.3 -1.2 1.5
H 1.9 2.1 1.0
H 1.2 1.2 -1.1
H -0.4 2.0 -0.9
H 0.3 2.8 1.3
H 0.9 0.7 2.9
H -1.9 1.2 0.4

Changing bonds at start, saddle and product (Å; atoms numbered as listed): N5–H18 1.01, 1.16, 2.78; N5–C8 3.19, 1.53, 1.45; C7–H18 2.68, 1.67, 1.09


C[C@@](Br)(C1=CN=C[SiH2]1)[C@H]1CO1 → C[C@@]1(Br)/C2=C/N=C\[SiH2]OC[C@@H]21

Start (Å)
C -1.4 -1.7 -0.1
C -0.8 -0.3 -0.2
Br -2.2 1.0 0.5
C 0.4 -0.1 0.7
C 0.8 -0.9 1.7
N 1.9 -0.6 2.5
C 2.4 0.5 2.3
Si 1.5 1.4 0.8
C -0.4 0.1 -1.6
C -1.1 1.0 -2.5
O 0.0 1.4 -1.8
H -0.7 -2.4 -0.5
H -1.7 -1.9 0.9
H -2.3 -1.7 -0.8
H 0.3 -1.9 1.9
H 3.3 0.8 2.9
H 0.9 2.7 1.2
H 2.4 1.5 -0.3
H 0.2 -0.7 -2.0
H -2.1 1.4 -2.2
H -1.0 0.8 -3.5

Saddle point (Å), 211 kJ/mol above the start
C -1.6 -1.9 -0.0
C -1.1 -0.4 -0.1
Br -2.6 0.7 0.4
C 0.1 -0.1 0.7
C 0.7 -0.9 1.6
N 1.9 -0.6 2.2
C 2.3 0.6 1.8
Si 1.3 1.4 0.3
C -0.5 -0.0 -1.4
C -0.6 1.3 -2.0
O 0.1 1.9 -1.0
H -0.8 -2.5 -0.3
H -1.8 -2.1 1.0
H -2.4 -2.0 -0.7
H 0.3 -1.9 1.8
H 3.3 0.9 2.2
H 1.2 2.8 0.8
H 2.4 1.1 -0.7
H 0.2 -0.8 -1.7
H -1.6 1.7 -2.1
H -0.1 1.3 -3.0

Product (Å), -74 kJ/mol from the start
C -2.1 -2.2 -0.3
C -1.5 -0.8 -0.1
Br -2.8 0.5 0.3
C -0.2 -0.6 0.5
C 0.6 -0.6 1.6
N 2.0 -0.4 1.6
C 2.5 0.6 1.0
Si 1.6 2.2 0.3
C -0.3 -0.4 -0.9
C -0.1 1.0 -1.5
O 0.1 2.0 -0.4
H -1.3 -2.9 -0.5
H -2.6 -2.5 0.7
H -2.8 -2.1 -1.1
H 0.2 -0.9 2.6
H 3.5 0.6 0.9
H 1.4 3.1 1.4
H 2.6 2.7 -0.7
H 0.0 -1.2 -1.6
H -1.0 1.3 -2.0
H 0.7 1.0 -2.2

Bond lengths, start to saddle to product (Å; atoms in order): C4–Si8 1.87, 1.90, 3.31; C9–O11 1.42, 2.12, 2.44; C4–C9 2.44, 2.18, 1.47; Si8–O11 3.03, 1.87, 1.63


C/C=C(\CNCN)NO → C=CC(=N)CNCN.O (loss of water)

Start (Å)
C 1.5 -2.4 0.1
C -0.0 -2.3 -0.1
C -0.6 -1.2 -0.5
C 0.0 0.1 -0.8
N 0.2 0.9 0.4
C 0.7 2.3 0.1
N 0.9 3.1 1.3
N -2.0 -1.2 -0.8
O -2.7 -0.2 -0.0
H 1.9 -3.2 -0.5
H 2.0 -1.5 -0.0
H 1.7 -2.7 1.2
H -0.6 -3.1 0.2
H 1.0 -0.0 -1.2
H -0.6 0.6 -1.6
H -0.7 1.0 0.9
H 1.6 2.2 -0.4
H 0.0 2.8 -0.6
H -0.0 3.3 1.7
H 1.4 2.6 2.0
H -2.4 -2.1 -0.4
H -3.2 0.3 -0.7

Saddle point (Å), 197 kJ/mol above the start
C 1.3 -1.7 0.5
C -0.1 -2.0 0.1
C -0.8 -1.2 -0.8
C -0.2 0.1 -1.2
N 0.2 0.7 0.1
C 1.1 1.9 0.0
N 1.5 2.4 1.3
N -2.2 -1.3 -0.9
O -2.8 -0.4 0.1
H 1.9 -1.4 -0.3
H 0.7 -0.2 0.6
H 1.7 -2.4 1.2
H -0.6 -2.8 0.7
H 0.7 -0.0 -1.8
H -0.9 0.7 -1.7
H -0.7 0.9 0.6
H 2.0 1.5 -0.6
H 0.6 2.7 -0.6
H 0.8 2.8 1.8
H 2.0 1.6 1.8
H -2.5 -2.3 -0.6
H -3.6 -0.1 -0.4

Product (Å), -141 kJ/mol from the start
C 1.4 -2.5 -0.1
C 0.1 -2.5 -0.4
C -0.7 -1.4 -1.0
C 0.0 -0.1 -1.1
N 0.2 0.6 0.2
C 0.8 1.9 0.0
N 0.9 2.6 1.3
N -1.9 -1.5 -1.3
O -2.1 1.5 1.6
H 2.0 -1.7 -0.3
H 0.8 -0.0 0.8
H 1.9 -3.4 0.3
H -0.5 -3.4 -0.1
H 1.0 -0.2 -1.7
H -0.6 0.5 -1.8
H -1.4 1.0 1.1
H 1.8 1.8 -0.4
H 0.2 2.5 -0.7
H -0.0 2.7 1.7
H 1.5 2.2 1.9
H -2.2 -2.5 -1.2
H -2.9 1.4 1.2

Bond lengths, start to saddle to product (Å; atoms in order): C1–H11 1.09, 1.65, 2.75; N5–H16 1.01, 1.02, 1.92; N8–O9 1.45, 1.51, 4.25; N5–H11 3.04, 1.16, 1.01; O9–H16 2.45, 2.61, 0.97